C=C/C=C/COC with 4 partners: lowest computed barriers found (gas phase, no zero-point energy; relative to separate molecules; closed-shell steps only; ±0.6 kcal/mol)

| partner | products | barrier (kcal/mol) | reaction energy (kcal/mol) |
|---|---|---|---|
| N,N-dimethylvinylamine | COC[C@@H]1C=CCC[C@@H]1N(C)C | 21 | -36 |
| furan | COC/C=C/[C@@H]1C[C@@H]2C=C[C@H]1O2 | 25 | -9 |
| hydrogen chloride | C/C=C\C(Cl)COC | 25 | -15 |
| hydroxylamine | C=CCC(COC)ON | 54 | -14 |